Calculated start, saddle point and product (gas phase, no zero-point energy; from a machine-learned potential, ±0.5 kcal/mol)

CC(C)CC(F)=S → C=C(F)S.C=CC (loss of propene)

Start (Å)
C 0.28 -0.63 -1.46
C -0.34 -0.60 -0.07
C 0.68 -0.99 0.99
C -1.00 0.76 0.25
C -0.06 1.92 0.12
F 0.01 2.35 -1.15
S 0.83 2.62 1.26
H -0.44 -0.34 -2.23
H 0.62 -1.64 -1.69
H 1.14 0.03 -1.53
H -1.16 -1.32 -0.04
H 1.08 -1.98 0.77
H 1.51 -0.29 1.01
H 0.24 -1.02 1.98
H -1.82 0.93 -0.45
H -1.39 0.75 1.26

Saddle point (Å), 53 kcal/mol above the start
C 0.15 -0.97 -1.41
C -0.17 -0.94 0.05
C 0.84 -0.91 1.01
C -1.27 1.21 0.10
C -0.11 1.90 0.01
F 0.29 2.28 -1.22
S 1.01 2.04 1.27
H -0.68 -0.65 -2.03
H 0.42 -1.99 -1.70
H 1.01 -0.33 -1.63
H -1.17 -1.22 0.35
H 1.85 -1.11 0.67
H 1.03 0.40 1.25
H 0.61 -1.26 2.01
H -1.89 1.07 -0.77
H -1.69 1.02 1.08

Product (Å), 32 kcal/mol from the start
C 1.07 -1.27 -1.51
C 0.72 -1.44 -0.07
C 1.60 -1.43 0.93
C -2.57 2.02 0.24
C -1.26 1.90 0.13
F -0.70 1.71 -1.08
S -0.10 2.09 1.43
H 0.57 -0.40 -1.93
H 0.75 -2.14 -2.09
H 2.14 -1.15 -1.64
H -0.33 -1.58 0.16
H 2.66 -1.30 0.75
H 0.58 0.96 1.15
H 1.29 -1.56 1.96
H -3.20 2.01 -0.64
H -3.01 2.13 1.22

Changing bonds at start, saddle and product (Å; atoms numbered as listed): C2–C4 1.54, 2.43, 4.78; C3–H13 1.09, 1.34, 2.61; S7–H13 3.00, 1.64, 1.34